[R]C1C(=O)NC(=O)C1Cl ([1,3] hydrogen shift): computed barriers against R (gas phase, no zero-point energy; closed-shell steps only; lowest routes found; ±3 kJ/mol)

R = 2-furyl: O=C1NC(=O)[C@H](c2ccco2)[C@H]1Cl → O=C1N=C(O)[C@H](Cl)[C@H]1c1ccco1

barrier, kJ/mol
N#C[C@H]1C(=O)NC(=O)[C@@H]1Cl → N#C[C@H]1C(=O)N=C(O)[C@@H]1Cl: 230
CC(C)(C)[C@H]1C(=O)NC(=O)[C@@H]1Cl → CC(C)(C)[C@H]1C(=O)N=C(O)[C@@H]1Cl: 231
C[C@H]1C(=O)NC(=O)[C@@H]1Cl → C[C@H]1C(=O)N=C(O)[C@@H]1Cl: 231
O=C1CC(Cl)C(=O)N1 → O=C1CC(Cl)C(O)=N1: 232
O=C1NC(=O)[C@H](c2ccco2)[C@H]1Cl → O=C1N=C(O)[C@H](Cl)[C@H]1c1ccco1: 233